Calculated relative energies of isomers, kcal/mol (gas phase, no zero-point energy; best shapes found; ±0.6 kcal/mol)

CCC(C)(C)N(C#N)NS < CCC(C)(C)N1[C]NSN1 < CCC(C)(C)[NH+](C#N)N[S-]
0.0, 20.5, 45.0

C#CB1NC(CC=N)C[SiH2]1 < C#CB1N=C(CCN)C[SiH2]1 < C#CB=NC1(CCN)C[SiH2]1
0.0, 21.0, 39.9

CCS(=O)(=O)SC < CSCS(C)(=O)=O < CSC=S(C)(=O)O < C=S(=O)(O)CSC < C[O+]=S(C)(=O)C[S-] < C=S(C)(=O)OSC < CS1(=O)(O)CSC1
0.0, 3.2, 45.6, 50.7, 53.9, 64.2, 68.2

O[Si@@H]1OCC[C@H]1C#CBr < O=CCC(C#CBr)[SiH2]O < BrC1=C=CCCOO[SiH2]1 < BrC#CC1CCOO[SiH2]1
0.0, 38.3, 96.3, 102.8